Calculated reactions and barriers (gas phase, electronic energies; products apart)

reactant: CC(Cl)O/C=C/C1=[PH:3]2[CH:1]1[O:2]2
product: CC(Cl)O/C=C/C([CH:1]=[O:2])=[PH:3]
bonds: broken C1–P3, O2–P3
barrier: 25.6 ± 0.7 kcal/mol
reaction energy: -5.2 ± 0.7 kcal/mol

reactant: CC(Cl)O/C=C/[C:1]1=[PH:3]2O[CH:2]12
product: C[C@@H](Cl)O/C=C/[C@@H:1]1[CH:2]=[O+][P-:3]1
bonds: broken C2–P3, P3–H4; formed C1–H4
barrier: 37.0 ± 0.7 kcal/mol
reaction energy: 32.9 ± 2.1 kcal/mol

reactant: C(=C\C1=[PH]2OC12)/O[CH:2]([CH3:1])[Cl:3]
product: C(=C\C1=[PH]2OC12)/O[CH:2]=[CH2:1].[ClH:3]
bonds: broken C1–H4, C2–Cl3; formed Cl3–H4
barrier: 43.3 ± 0.7 kcal/mol
reaction energy: 21.8 ± 0.7 kcal/mol

reactant: CC(Cl)O/[CH:1]=C/C1=[PH:3]2O[CH:2]12
product: C[C@@H](Cl)O[C@@H:1]1C=C2[C@H:2]1O[PH:3]2
bonds: broken C2–P3; formed C1–C2
barrier: 47.0 ± 0.7 kcal/mol
reaction energy: 33.5 ± 0.7 kcal/mol

reactant: Cl[CH:2]([CH3:1])[O:3]/C=[CH:4]/C1=[PH]2OC12
product: C(=[O:3])[CH2:4]C1=[PH]2OC12.Cl[CH:2]=[CH2:1]
bonds: broken C1–H5, C2–O3; formed C4–H5
barrier: 55.5 ± 0.7 kcal/mol
reaction energy: 15.4 ± 0.7 kcal/mol

reactant: CC(Cl)O/C=C/[C:1]1=[PH:4]2[CH:2]1[O:3]2
product: CC(Cl)O/C=C/[C:1]#[CH:2].[O:3]=[PH:4]
bonds: broken C1–P4, C2–O3, C2–P4
barrier: 58.0 ± 0.7 kcal/mol
reaction energy: 31.3 ± 0.7 kcal/mol

---

reactant: CC(/C(C)=C\[CH:1](F)F)=[CH2:2]
product: CC(C=[C:1](F)F)=C(C)[CH3:2]
bonds: broken C1–H3; formed C2–H3
barrier: 43.5 ± 0.6 kcal/mol
reaction energy: 4.9 ± 0.6 kcal/mol

reactant: CC(/C(C)=C\[CH:1](F)[F:2])=[CH2:3]
product: CC(/C=[CH:1]/F)=C(\C)[CH2:3][F:2]
bonds: broken C1–F2; formed F2–C3
barrier: 58.9 ± 0.7 kcal/mol
reaction energy: 9.4 ± 0.6 kcal/mol